Easiest reactions found, calculated (gas phase, electronic energies; reactants and products apart; closed-shell steps only; machine-learned potential)

# C/C=C/C(C)(CC)NC

| product | barrier (kcal/mol) | reaction energy (kcal/mol) |
|---|---|---|
| C=C.CC/C=C(\C)NC | 58 ± 1 | 22 ± 1 |
| CC[C@@H]1N(C)[C@]1(C)CC | 80 ± 2 | 7 ± 1 |
| C=CC.CC/C(C)=N/C | 92 ± 1 | 15 ± 1 |
| C/C=C/C(C)=N/C.CC | 99 ± 1 | 11 ± 1 |

---

# C/C=N/C=O.CCC(=N)CS

| product | barrier (kcal/mol) | reaction energy (kcal/mol) |
|---|---|---|
| CC/C(CS)=N/C(C)/N=C\O | 8 ± 1 | -13 ± 1 |
| C/C=N/C(O)/N=C(/CC)CS | 30 ± 1 | -9 ± 1 |
| CCC(=N)CSC(C)NC=O | 36 ± 1 | -30 ± 1 |
| C/C=N/C(O)N/C(=C/C)CS | 37 ± 1 | -6 ± 1 |
| CC(CCC(=N)CS)/N=C\O | 46 ± 1 | -13 ± 1 |
| CC/N=C\OC(C)C(=N)CS | 59 ± 2 | -6 ± 1 |

---

# C=NC(=S)C#N.CC(=O)N1NO1

| product | barrier (kcal/mol) | reaction energy (kcal/mol) |
|---|---|---|
| CC1(N2NO2)OCN=C(C#N)S1 | 12 ± 1 | -25 ± 1 |
| CC1(N2NO2)CN=C(C#N)SO1 | 28 ± 1 | -14 ± 1 |
| CC(=O)N1ON1C/N=C(\S)C#N | 34 ± 1 | -21 ± 1 |
| C=NC(=S)C(=N)OC(=C)N1NO1 | 40 ± 1 | 4 ± 1 |
| C/N=C(/C#N)SCC(=O)N1NO1 | 50 ± 1 | -19 ± 1 |

---

# C=C1CC(C)C(=N)P1

| product | barrier (kcal/mol) | reaction energy (kcal/mol) |
|---|---|---|
| C=C1C[C@@H](C)[C@@H]2NP12 | 51 ± 2 | -1 ± 1 |
| C=C1C[C@@H](C)[C@H]2NP12 | 51 ± 2 | -1 ± 1 |
| C=CC(=N)PC(=C)C | 66 ± 1 | 19 ± 1 |
| C=C(P)CC(C)C#N | 78 ± 1 | 3 ± 1 |
| CC(=P)CC(C)=C=N | 89 ± 1 | 26 ± 1 |
| C=C(CCC)PC#N | 95 ± 1 | 0 ± 1 |